Isomers, calculated energies in kcal/mol (gas phase, no zero-point energy; best shapes found; ±0.5 kcal/mol)

CCC(CC)C(C)=N  0.0
CCC(CC)=C(C)N  3.1
[CH2-]C([NH3+])=C(CC)CC  68.5

CC(CN)C(=S)Cl  0.0
C/C(CN)=C(/S)Cl  5.4
C/C(C[NH3+])=C(\[S-])Cl  27.5